Isomers, calculated energies in kcal/mol (gas phase, electronic energies; best shapes found; ±0.6 kcal/mol)

CC(C)C(C)(C)NC=O < CC1(C)NCOC1(C)C < C=NC(C)(C)C(C)(C)O < CC(C)=NCOC(C)C
0.0, 13.2, 21.5, 27.0